Calculated reactions, lowest barriers found (gas phase, no zero-point energy)

reaction, reaction energy, barrier (kJ/mol)
C#C/C(O)=C(/F)C#N >> OC1=C=CN=C=C1F  146 ± 9  170 ± 2
C#C/C(O)=C(/F)C#N >> C=C1O/C1=C(\F)C#N  90 ± 2  295 ± 2
C#C/C(O)=C(/F)C#N >> C#CC(=O)C(F)C#N  -1 ± 2  329 ± 2
C#C/C(O)=C(/F)C#N >> OC1=C=CC2=NC12F  331 ± 2  342 ± 2